Calculated reaction energies (gas phase, no zero-point energy; products apart; closed-shell steps only; ±0.03 eV)

Reactions of CCC(C)(N)/N=C1\OS1

| product | reaction energy (eV) | kind |
|---|---|---|
| C.CCC(=N)/N=C1\OS1 | 0.60 | loss of methane |
| CC.CC(=N)/N=C1\OS1 | 0.69 | loss of ethane |


Reactions of C/N=N/C(C)(C)CO

| product | reaction energy (eV) | kind |
|---|---|---|
| C=O.CNN=C(C)C | 0.89 | loss of formaldehyde |
| C=NNC(C)(C)CO | 0.07 | [1,3] hydrogen shift |
| CCC(C)(O)/N=N/C | -0.26 |  |


Reactions of C=CC(CCC)CO[SiH3]

| product | reaction energy (eV) | kind |
|---|---|---|
| C/C=C\CO[SiH3].C=CC | 1.04 | loss of propene |
| C=CC(C)CCC.O=[SiH2] | 1.05 |  |
| C=CC(CCC)C[SiH2]O | -0.75 |  |


Reactions of C=NC1=NCC=C1

| product | reaction energy (eV) | kind |
|---|---|---|
| C=NC1=CCC=N1 | 0.08 | [1,5] hydrogen shift |
| C=Nc1ccc[nH]1 | -0.55 | [1,5] hydrogen shift |